Ring closure (ring of 6): 4 computed examples (gas phase, no zero-point energy; closed-shell steps only; ±0.7 kcal/mol)

barrier, reaction energy in kcal/mol
CC=C=N/C(C)=N\C#CCl>>C/C=C1/N=C(C)N=C=C1Cl  16.1  -17.4
O=NC#CC#CC(=O)C(=O)O>>O=NC1=C=C=C=C(C(=O)O)O1  63.1  +44.3
C#C/C(=C\C(=C)C)CCC>>CCCC1=C=CCC(C)=C1  37.2  +9.6
C=C/C(O)=C(\N)C#CC>>CC1=C=C(N)C(O)=CC1  62.8  +6.8